Calculated reactions, lowest barriers found (gas phase, no zero-point energy; products apart; closed-shell steps only)

Reactant: O=[N+]([O-])[C@H]1C[C@H]1[N+](=O)[O-]
Product: O=[N+]([O-])C1CC=[N+]([O-])O1
Barrier: 54.7 ± 2.1 kcal/mol
Reaction energy: -9.5 ± 0.6 kcal/mol

Reactant: O=[N+]([O-])[C@H]1C[C@H]1[N+](=O)[O-]
Product: O=[N+]([O-])C1C=[N+]([O-])OC1
Barrier: 55.2 ± 0.7 kcal/mol
Reaction energy: -7.2 ± 0.6 kcal/mol

Reactant: O=[N+]([O-])[C@H]1C[C@H]1[N+](=O)[O-]
Product: O=[N+]([O-])C1C/C1=[N+](\[O-])O
Barrier: 62.4 ± 0.6 kcal/mol
Reaction energy: 24.4 ± 0.6 kcal/mol

Reactant: O=[N+]([O-])[C@H]1C[C@H]1[N+](=O)[O-]
Product: O=[N+]([O-])C1C/C1=[N+](/[O-])O
Barrier: 64.3 ± 0.6 kcal/mol
Reaction energy: 25.2 ± 0.6 kcal/mol

Reactant: O=[N+]([O-])[C@H]1C[C@H]1[N+](=O)[O-]
Product: O=NO[C@H]1C[C@H]1[N+](=O)[O-]
Barrier: 69.6 ± 0.6 kcal/mol
Reaction energy: -0.8 ± 0.6 kcal/mol

* * *

Reactant: CCN(/C=C\OC)C(C)C
Product: C=CC.CC/N=C/COC
Barrier: 55.6 ± 0.7 kcal/mol
Reaction energy: 15.1 ± 0.7 kcal/mol

Reactant: CCN(/C=C\OC)C(C)C
Product: C=C.COC/C=N/C(C)C
Barrier: 56.6 ± 0.7 kcal/mol
Reaction energy: 14.9 ± 0.7 kcal/mol

Reactant: CCN(/C=C\OC)C(C)C
Product: C=C.COC/C=N\C(C)C
Barrier: 66.9 ± 0.8 kcal/mol
Reaction energy: 18.1 ± 0.7 kcal/mol

Reactant: CCN(/C=C\OC)C(C)C
Product: CC[NH+]([CH-]C1CO1)C(C)C
Barrier: 76.5 ± 0.7 kcal/mol
Reaction energy: 53.1 ± 0.7 kcal/mol

* * *

Reactant: CCCC(=C=S)C[SiH3]
Product: CCCC1(C=S)C[SiH2]1
Barrier: 29.4 ± 0.6 kcal/mol
Reaction energy: 2.5 ± 0.6 kcal/mol

Reactant: CCCC(=C=S)C[SiH3]
Product: C[C@H]1C[C@]1(C=S)C[SiH3]
Barrier: 47.5 ± 2.1 kcal/mol
Reaction energy: 3.1 ± 0.6 kcal/mol

Reactant: CCCC(=C=S)C[SiH3]
Product: C=[SiH2].CCCC#CS
Barrier: 66.5 ± 0.6 kcal/mol
Reaction energy: 55.5 ± 0.6 kcal/mol

Reactant: CCCC(=C=S)C[SiH3]
Product: CC1CC(=C=S)C[SiH2]1.[H][H]
Barrier: 81.9 ± 0.6 kcal/mol
Reaction energy: 14.4 ± 0.6 kcal/mol

* * *

Reactant: CCCC(N)(F)SCC
Product: CCCC(=N)SCC.F
Barrier: 35.4 ± 0.6 kcal/mol
Reaction energy: 7.1 ± 0.6 kcal/mol

Reactant: CCCC(N)(F)SCC
Product: CCCC(=N)F.CCS
Barrier: 50.9 ± 0.6 kcal/mol
Reaction energy: 12.6 ± 0.6 kcal/mol

Reactant: CCCC(N)(F)SCC
Product: CCCC(F)([S-])[NH2+]CC
Barrier: 70.2 ± 0.7 kcal/mol
Reaction energy: 21.7 ± 0.6 kcal/mol

Reactant: CCCC(N)(F)SCC
Product: CC/C=C(/F)SCC.N
Barrier: 78.8 ± 0.6 kcal/mol
Reaction energy: 21.0 ± 0.6 kcal/mol

* * *

Reactant: CC(=O)NCC(N)NC(C)=O
Product: CC(=O)NCC([NH3+])/N=C(/C)[O-]
Barrier: 42.8 ± 0.8 kcal/mol
Reaction energy: 29.7 ± 0.8 kcal/mol

Reactant: CC(=O)NCC(N)NC(C)=O
Product: CC(=N)O.CC(=O)NCC=N
Barrier: 44.6 ± 0.8 kcal/mol
Reaction energy: 32.0 ± 0.8 kcal/mol

Reactant: CC(=O)NCC(N)NC(C)=O
Product: CC(=O)NC(CN)NC(C)=O
Barrier: 68.8 ± 0.8 kcal/mol
Reaction energy: 5.1 ± 0.8 kcal/mol

Reactant: CC(=O)NCC(N)NC(C)=O
Product: CC(=O)N[C@H]1CN[C@@](C)(O)N1
Barrier: 73.3 ± 0.8 kcal/mol
Reaction energy: 14.5 ± 0.8 kcal/mol

Reactant: CC(=O)NCC(N)NC(C)=O
Product: CC(=O)NCC=N.CC(N)=O
Barrier: 84.7 ± 0.8 kcal/mol
Reaction energy: 21.4 ± 0.8 kcal/mol

Reactant: CC(=O)NCC(N)NC(C)=O
Product: C.CC(=O)NC(N)CN=C=O
Barrier: 90.8 ± 0.8 kcal/mol
Reaction energy: 20.3 ± 0.8 kcal/mol

Reactant: CC(=O)NCC(N)NC(C)=O
Product: C=C(N)NC(C)=O.CC(N)=O
Barrier: 95.6 ± 0.8 kcal/mol
Reaction energy: 19.5 ± 0.8 kcal/mol

* * *

Reactant: NC(N)CC1CCC1
Product: N.N=CCC1CCC1
Barrier: 57.8 ± 0.6 kcal/mol
Reaction energy: 12.7 ± 0.6 kcal/mol

Reactant: NC(N)CC1CCC1
Product: CCC/C=C/C(N)N
Barrier: 70.0 ± 2.1 kcal/mol
Reaction energy: -4.2 ± 0.6 kcal/mol

Reactant: NC(N)CC1CCC1
Product: CC1CCC1.N=CN
Barrier: 83.5 ± 2.1 kcal/mol
Reaction energy: 9.3 ± 0.6 kcal/mol

* * *

Reactant: CC(=O)NC(N)Cc1ccc(F)cc1
Product: CC(=O)N[C@H]1CC2=CC=C(F)C[C@@H]2N1
Barrier: 87.2 ± 1.0 kcal/mol
Reaction energy: 24.3 ± 1.0 kcal/mol

Reactant: CC(=O)NC(N)Cc1ccc(F)cc1
Product: C.NC(Cc1ccc(F)cc1)N=C=O
Barrier: 89.0 ± 1.0 kcal/mol
Reaction energy: 16.6 ± 1.0 kcal/mol

* * *

Reactant: CCC(N)c1ccncc1
Product: C/C=C\c1ccncc1.N
Barrier: 77.9 ± 0.7 kcal/mol
Reaction energy: 14.5 ± 0.7 kcal/mol